Lowest calculated barriers found (gas phase, no zero-point energy; reactants and products apart; closed-shell steps only; ±0.8 kcal/mol)

# C#C[C@]1(F)N[C@@H]1F
  C#CC1=NC1F.F   reaction energy 14 kcal/mol   barrier 58 kcal/mol  (loss of hydrogen fluoride)


# C1=C2POCC12.C=C1NC(=O)S1
  O=C1N=C(C[C@H]2[C@@H]3COP[C@@H]32)S1   reaction energy -57 kcal/mol   barrier 16 kcal/mol  (addition)
  C=C([S-])[NH+](C=O)P1OCC2C=C21   reaction energy 8 kcal/mol   barrier 50 kcal/mol